Lowest calculated barriers found (gas phase, no zero-point energy; reactants and products apart; closed-shell steps only; from a machine-learned potential)

Reactions of CNc1nccc(C)n1

| product | barrier (kcal/mol) | reaction energy (kcal/mol) |
|---|---|---|
| C/N=c1\nccc(C)[nH]1 | 50 ± 1 | +18 ± 1 |
| C/N=c1\nc(C)cc[nH]1 | 51 ± 1 | +18 ± 1 |
| C=C1C=CN=C(NC)N1 | 71 ± 1 | +21 ± 1 |
| C/N=C1\N=CCC(C)=N1 | 89 ± 1 | +33 ± 1 |
| CNC1=N[C]CC(C)=N1 | 95 ± 1 | +70 ± 1 |

Reactions of CC1CCC(F)=C1C=N

| product | barrier (kcal/mol) | reaction energy (kcal/mol) |
|---|---|---|
| C.N=CC1=CCC=C1F | 84 ± 1 | +21 ± 1 |
| CC1CC=C=C1C=N.F | 110 ± 1 | +72 ± 1 |

Reactions of CCN(O)C(N)=C1NN1

| product | barrier (kcal/mol) | reaction energy (kcal/mol) |
|---|---|---|
| CCN([O-])C(=[NH2+])C(=N)N | 15 ± 1 | -70 ± 1 |
| CCN(O)C(=[NH2+])C(=N)[NH-] | 17 ± 1 | -47 ± 1 |
| CCN([O-])C(=[NH2+])C1NN1 | 18 ± 1 | -24 ± 1 |
| CC/N=C(\N)C1=NN1.O | 33 ± 2 | -35 ± 1 |

Reactions of CCC(S)C=O.OC/N=C\Br

| product | barrier (kcal/mol) | reaction energy (kcal/mol) |
|---|---|---|
| CC[C@@H](C=O)S[C@@H](Br)NCO | 20 ± 1 | -16 ± 1 |
| Br.CCC(C=O)S/C=N\CO | 24 ± 1 | -3 ± 1 |
| CC[C@@H](S)CO[C@H](Br)/N=C/O | 35 ± 1 | -19 ± 1 |
| CC[C@@H](S)[C@@H](O)[C@H](Br)/N=C/O | 35 ± 1 | -27 ± 1 |
| CC[C@@H](S)[C@H](O)OC/N=C\Br | 35 ± 1 | -15 ± 1 |
| CC[C@@H](S)CO[C@H](Br)/N=C\O | 41 ± 1 | -18 ± 1 |